Isomers by computed energy, kJ/mol (electronic energies, gas phase; best shapes found)

CC(C)C(CN)C(N)=O  0
CC(C)C(CN)C(=N)O  66 ± 3
C=C(C(C)C)C(N)(N)O  92 ± 3
CC(C)/C(CN)=C(/N)O  106 ± 3
CC(C)/C(CN)=C(/[NH3+])[O-]  169 ± 3

---

C[C@H]1CCC[C@@H](Cl)N(N)S1  0
C=CCC(Cl)N(N)SCC  87 ± 3
CCSN(N)C(Cl)C1CC1  130 ± 3
C=CC[C-](Cl)N([NH3+])SCC  379 ± 3

---

N#C[C@H]1OCC[C@@H](O)S1  0
N=C1[C@H]2OC[C@@H]1[C@@H](O)S2  21 ± 3
CCOC(C#N)SC=O  26 ± 3
C=C[C@@H](O)S[C@H](O)C#N  49 ± 3
N#CC(S)OCCC=O  53 ± 3
N#CC(O)OCCC=S  66 ± 3
N#CC(S)OC/C=C/O  90 ± 3
N=C=CSC(O)CC=O  94 ± 3

---

O=CCCC1C(=C=S)N=C1Br  0
S=C=C=N[C@]12O[C@H]1CC[C@@H]2Br  42 ± 9
S=C=C=N[C@]1(Br)[C@H]2CC[C@@H]1O2  100 ± 9